Lowest calculated barriers found (gas phase, electronic energies; reactants and products apart; closed-shell steps only; from a machine-learned potential)

reactant: C=NO[C@@](C)(CO)[C@@H](C)OC
product: CN=O.CO/C(C)=C(/C)CO
reaction energy: 30 ± 1 kcal/mol
barrier: 58 ± 1 kcal/mol

reactant: C=NO[C@@](C)(CO)[C@@H](C)OC
product: C=NO[C@H](C)[C@@H](C)OC.C=O
reaction energy: 20 ± 1 kcal/mol
barrier: 97 ± 1 kcal/mol

reactant: C[C@@H]1CP(C)C[C@@H]1N
product: CC1C=CP(C)C1.N
reaction energy: 14 ± 1 kcal/mol
barrier: 65 ± 1 kcal/mol

reactant: C[C@@H]1CP(C)C[C@@H]1N
product: C/C(=C/N)CP(C)C
reaction energy: 11 ± 1 kcal/mol
barrier: 84 ± 1 kcal/mol

reactant: C[C@@H]1CP(C)C[C@@H]1N
product: C/C=C/P(C)C[CH-][NH3+]
reaction energy: 80 ± 1 kcal/mol
barrier: 90 ± 1 kcal/mol

reactant: C[C@@H]1CP(C)C[C@@H]1N
product: CC(C=N)CP(C)C
reaction energy: 13 ± 1 kcal/mol
barrier: 98 ± 1 kcal/mol

reactant: C[C@@H]1CP(C)C[C@@H]1N
product: CCCP(C)CC=N
reaction energy: 13 ± 1 kcal/mol
barrier: 101 ± 1 kcal/mol

reactant: CCN1C=C(N)C(N)(F)C1
product: CCN1C=C(N)C(=N)C1.F
reaction energy: 7 ± 1 kcal/mol
barrier: 24 ± 1 kcal/mol

reactant: CCN1C=C(N)C(N)(F)C1
product: C=C.N[C@@H]1C=NC[C@@]1(N)F
reaction energy: 18 ± 1 kcal/mol
barrier: 62 ± 1 kcal/mol

reactant: CCN1C=C(N)C(N)(F)C1
product: CCn1cc(N)c(F)c1.N
reaction energy: 6 ± 1 kcal/mol
barrier: 70 ± 1 kcal/mol

reactant: CCN1C=C(N)C(N)(F)C1
product: CCN1CC(=N)[C@@H](N)[C@H]1F
reaction energy: -4 ± 1 kcal/mol
barrier: 72 ± 1 kcal/mol

reactant: CCN1C=C(N)C(N)(F)C1
product: CC/N=C/C(N)=C(/F)CN
reaction energy: 9 ± 1 kcal/mol
barrier: 82 ± 1 kcal/mol

reactant: CCN1C=C(N)C(N)(F)C1
product: CCN1CC(=N)C(N)(F)C1
reaction energy: 0 ± 1 kcal/mol
barrier: 82 ± 1 kcal/mol

reactant: C=C1[SiH2]C1C.NC1=CN1S
product: C[C@@H]1[SiH2][C@@]12C[C@H]2/C(N)=N/S
reaction energy: -85 ± 1 kcal/mol
barrier: 6 ± 1 kcal/mol

reactant: C=C1[SiH2]C1C.NC1=CN1S
product: C[C@@H]1[SiH2][C@]12C[C@@H]2/C(N)=N\S
reaction energy: -84 ± 1 kcal/mol
barrier: 12 ± 2 kcal/mol